Computed reactant, transition state and product (gas phase, no zero-point energy; from a machine-learned potential, ±3 kJ/mol)

C=C(O)C/C(C)=C(/S)BO → C=C(C)C(S)BO.C=C=O (loss of ketene)

Reactant (Å):
C 2.52 1.45 1.38
C 1.46 1.22 0.61
O 1.46 1.60 -0.70
C 0.19 0.55 1.09
C -0.14 -0.65 0.23
C 0.84 -1.77 0.35
C -1.18 -0.64 -0.64
S -1.35 -2.02 -1.77
B -2.21 0.53 -0.82
O -2.98 0.60 -1.93
H 3.39 1.95 0.97
H 2.51 1.17 2.42
H 0.70 1.21 -1.14
H -0.62 1.28 1.06
H 0.34 0.23 2.12
H 1.25 -1.81 1.36
H 1.68 -1.62 -0.33
H 0.38 -2.73 0.10
H -2.67 -2.17 -1.63
H -2.38 1.38 -0.01
H -2.76 -0.10 -2.56

Transition state (Å), 177 kJ/mol above it:
C 2.67 1.00 1.01
C 1.52 1.19 0.31
O 1.24 1.68 -0.80
C 0.15 0.71 1.22
C -0.15 -0.42 0.42
C 0.31 -1.78 0.82
C -0.72 -0.13 -0.88
S -0.58 -1.40 -2.16
B -2.09 0.68 -0.92
O -2.90 0.59 -1.98
H 3.58 1.43 0.63
H 2.66 0.54 1.98
H 0.00 0.74 -1.19
H -0.49 1.58 1.11
H 0.46 0.52 2.24
H 0.81 -1.76 1.78
H 0.97 -2.19 0.07
H -0.56 -2.44 0.87
H -1.52 -2.23 -1.70
H -2.40 1.39 -0.02
H -2.54 -0.01 -2.65

Product (Å), at +75 kJ/mol:
C 3.48 0.68 -0.16
C 2.58 1.32 -0.87
O 1.79 1.89 -1.49
C 0.23 0.92 1.49
C -0.35 -0.06 0.81
C -0.55 -1.43 1.39
C -0.91 0.17 -0.57
S -0.10 -0.85 -1.87
B -2.49 0.12 -0.66
O -3.12 -0.30 -1.77
H 4.53 0.84 -0.36
H 3.14 -0.00 0.61
H -0.64 1.19 -0.88
H 0.37 1.91 1.07
H 0.58 0.77 2.50
H -0.21 -1.47 2.42
H -0.01 -2.18 0.81
H -1.61 -1.70 1.37
H -0.64 -2.03 -1.50
H -3.16 0.50 0.25
H -2.48 -0.59 -2.43

Bond lengths, start to saddle to product (Å; atoms in order): C2–C4 1.51, 1.71, 3.35; O3–H13 0.96, 1.60, 2.60; C7–H13 2.68, 1.18, 1.10